Calculated relative energies of isomers, kcal/mol (gas phase, no zero-point energy; best shapes found; machine-learned potential, ±0.4 kcal/mol)

BOC(N)CCCl  0.0
N[C@H]1[OH+][BH2-][C@H]1CCl  28.8
[NH3+][C@H]1O[BH2-][C@H]1CCl  41.2

O=C1C=CC(CO)=C1  0.0
C#CC1COC(=O)C1  2.6
O=C1[C@H]2[C@@H]3COC[C@@]132  35.2
C#CC(C=C=O)CO  35.3
C#COC=C=CCO  77.2

CN(N)C(=N)/C=N/N  0.0
CN(N)/C(N)=C\N=N  9.3
CN(N)C(N)=C=NN  28.1

C=C(C)O[SiH2]C  0.0
C[SiH2]CC(C)=O  9.9
C[SiH-][O+]=C(C)C  46.4